[1,5] shift of a group: 12 computed examples (gas phase, no zero-point energy; closed-shell steps only; machine-learned potential, ±0.6 kcal/mol)

reaction energy in kcal/mol
C#C/C=N\C(C)C=S | CC=C=C/N=C\C=S | -1.5
C=C/C=C(/CCl)OC | C=C(/C=C\CCl)OC | -1.0
C=C1C=CSC1C=O | O=CC1C/C1=C/C=S | 32.8
CC(C)(F)/C=N/C=O | CO/C=N\C=C(\C)F | 20.0
FC1=C=CN=CC1 | FC1CC#CC=N1 | 10.9
C=c1cco/c1=C\C | C/C=C1/C/C1=C/C=O | 32.7
C=C1C=NC1(C)F | CC1=NC=C1CF | 34.5
C=CN(C)CSCC | CCC/C=[N+](/C)C[S-] | 16.8
C=CN(C)CSCC | CCC/C=[N+](\C)C[S-] | 17.6
CO/C(O)=C\C(=O)C(C)C | CO/C(=C\C(=O)O)C(C)C | -11.6
COC=C=C1CCC(C)=N1 | C#CC1=NC(C)(OC)CC1 | 1.8
B/C(NC)=C(/C#CC)OC | BC(=N)C(=C=C(C)C)OC | -5.7